Calculated reactions (electronic energies, gas phase; relative to separate molecules; closed-shell steps only; machine-learned potential)

# CC(=N)CC1CN=CSN1
- C1=NCC=NS1.C=C(C)N: Ea = 150 ± 3 kJ/mol
- C=NC=S.CC(=N)CC=N: Ea = 191 ± 3 kJ/mol
- C/C(N)=C\C1CN=CSN1: Ea = 264 ± 3 kJ/mol
- CC(=N)CC(=N)C/N=C\S: Ea = 301 ± 9 kJ/mol
- CC(=N)CC(=N)CNC=S: Ea = 325 ± 3 kJ/mol
# CC[C@@]1(C)CC[C@@H](C)S1
- C=C(CC)CCC(C)S: Ea = 279 ± 3 kJ/mol
- C/C=C(/C)CCC(C)S: Ea = 292 ± 3 kJ/mol
- C=CCCC(C)(S)CC: Ea = 300 ± 3 kJ/mol
- C/C=C/CC(C)(S)CC: Ea = 325 ± 9 kJ/mol
# C=CC(=S)OC(C)CBr
- C=CC(=O)S.C=CCBr: Ea = 187 ± 3 kJ/mol
- C/C=C\Br.C=CC(=O)S: Ea = 195 ± 3 kJ/mol
- CC(=O)CBr.CC=C=S: Ea = 264 ± 9 kJ/mol
- C/C=C/Br.C=CC(O)=S: Ea = 291 ± 3 kJ/mol
- C=C=C(S)OC(C)CBr: Ea = 291 ± 3 kJ/mol
- CC(CBr)OCC=C=S: Ea = 303 ± 3 kJ/mol
# C=C1CSN1C.CC(N)CSO
- C[C@@H](CSO)NC[C@H]1CSN1C: Ea = 270 ± 4 kJ/mol
# C=C(C(C)Br)C(C)(C)N
- C/C=C(\CBr)C(C)(C)N: Ea = 182 ± 9 kJ/mol
- Br.C=CC(=C)C(C)(C)N: Ea = 197 ± 3 kJ/mol
- C[C@@H](Br)[C@@]1(C)NC1(C)C: Ea = 307 ± 3 kJ/mol
# BC(CC=C(C)C)CCC
- B/C=C/CC.C=CC(C)C: Ea = 181 ± 3 kJ/mol
- CCCBCCC=C(C)C: Ea = 188 ± 3 kJ/mol